Easiest reactions found, calculated (gas phase, electronic energies; reactants and products apart; closed-shell steps only; from a machine-learned potential)

Start: CCC(Br)OC(F)(F)F

| product | barrier (kcal/mol) | reaction energy (kcal/mol) |
|---|---|---|
| Br.C/C=C\OC(F)(F)F | 51 ± 1 | +19 ± 1 |
| Br.C/C=C/OC(F)(F)F | 51 ± 1 | +20 ± 1 |
| C/C=C\Br.OC(F)(F)F | 64 ± 1 | +15 ± 1 |
| C/C=C/Br.OC(F)(F)F | 65 ± 1 | +15 ± 1 |
| CCC(F)Br.O=C(F)F | 70 ± 1 | +10 ± 1 |
| CC(Br)COC(F)(F)F | 71 ± 1 | -1 ± 1 |
| CC(CBr)OC(F)(F)F | 75 ± 1 | -2 ± 1 |
| BrC1CC1.OC(F)(F)F | 77 ± 1 | +24 ± 1 |
| CCC=O.FC(F)(F)Br | 88 ± 1 | +23 ± 1 |
| Br.CCC(=O)C(F)(F)F | 115 ± 2 | +11 ± 1 |


Start: C=CCCC(C=C)C(F)(F)F

| product | barrier (kcal/mol) | reaction energy (kcal/mol) |
|---|---|---|
| FC(F)(F)C1CC=CCCC1 | 49 ± 1 | -19 ± 1 |
| C[C@H]1CC=CC[C@@H]1C(F)(F)F | 51 ± 1 | -24 ± 1 |
| C[C@H]1CC=CC[C@H]1C(F)(F)F | 52 ± 1 | -23 ± 1 |
| C=CC.C=CC(=C)C(F)(F)F | 83 ± 2 | +23 ± 1 |
| C=CC[C@H]1CC[C@H]1C(F)(F)F | 97 ± 2 | +3 ± 1 |
| C#C.C=CCCCC(F)(F)F | 131 ± 1 | +38 ± 1 |


Start: C=C(C)C(Br)CC

| product | barrier (kcal/mol) | reaction energy (kcal/mol) |
|---|---|---|
| Br.C=C(C)/C=C/C | 48 ± 1 | +18 ± 1 |
| CC1(C)CCC1Br | 71 ± 2 | +3 ± 1 |


Start: C=NC(C)(OCC)/C(O)=C/C

| product | barrier (kcal/mol) | reaction energy (kcal/mol) |
|---|---|---|
| C/C=C(O)/C(C)=N/C.CC=O | 45 ± 1 | +6 ± 1 |
| CCO[C@]1(C)NC[C@H](C)C1=O | 48 ± 1 | -27 ± 1 |
| C=NC(C)(OCC)C(=O)CC | 66 ± 1 | -9 ± 1 |
| C=C.C=NC(C)(O)/C(O)=C/C | 67 ± 1 | +16 ± 1 |


Start: C=C[C@H](CF)C[C@H](C=C)C(F)(F)F

| product | barrier (kcal/mol) | reaction energy (kcal/mol) |
|---|---|---|
| FCC1=CCCCC(C(F)(F)F)C1 | 48 ± 1 | -21 ± 1 |
| C[C@H]1CC=C(CF)C[C@H]1C(F)(F)F | 51 ± 1 | -25 ± 1 |


Start: COCCCC(Br)C(F)F

| product | barrier (kcal/mol) | reaction energy (kcal/mol) |
|---|---|---|
| C=CCC(Br)C(F)F.CO | 71 ± 1 | +17 ± 1 |
| COCCC/C(Br)=C\F.F | 73 ± 1 | +21 ± 1 |


Start: C=C[C@H](CO)C[C@H](C=C)CCO

| product | barrier (kcal/mol) | reaction energy (kcal/mol) |
|---|---|---|
| C=C[C@H](CO)C[C@@H](C)C=C.C=O | 95 ± 1 | +18 ± 1 |
| C=C[C@H]1C[C@@H](CCO)CC[C@@H]1O | 100 ± 1 | -26 ± 1 |


Start: BrCCCc1ccccc1

| product | barrier (kcal/mol) | reaction energy (kcal/mol) |
|---|---|---|
| Br.C=CCc1ccccc1 | 60 ± 1 | +23 ± 1 |
| Br[C@H]1CCC2=CCC=C[C@H]21 | 99 ± 1 | +20 ± 1 |


Start: C=CCCC(C=C)c1ccncc1

| product | barrier (kcal/mol) | reaction energy (kcal/mol) |
|---|---|---|
| C=C[C@H]1CC=CC[C@@H]2C=NC=C[C@@H]12 | 66 ± 1 | +17 ± 1 |
| C=CCCC1(c2ccncc2)CC1 | 71 ± 2 | +4 ± 1 |


Start: CC1=NNC1N.NCC#C[SiH3]

| product | barrier (kcal/mol) | reaction energy (kcal/mol) |
|---|---|---|
| C[C@]1(/C(=C/[SiH3])CN)N=N[C@H]1N | 31 ± 1 | -28 ± 1 |
| C=C1C(N)NN1/C(=C/[SiH3])CN | 36 ± 1 | -19 ± 1 |
| C[C@]1(NCC#C[SiH3])NN[C@@H]1N | 50 ± 1 | -13 ± 1 |


Start: CC1=[PH]2N3CCC132.O=C(O)C#CF

| product | barrier (kcal/mol) | reaction energy (kcal/mol) |
|---|---|---|
| CC1=[PH]=[N+]2CCC12C(F)=C=C([O-])O | 17 ± 1 | +4 ± 2 |
| CC1=[PH]2N3CC(C(F)=C=C(O)O)C132 | 54 ± 1 | -23 ± 1 |


Start: CCC(Br)c1ccncc1

| product | barrier (kcal/mol) | reaction energy (kcal/mol) |
|---|---|---|
| Br.C/C=C/c1ccncc1 | 51 ± 1 | +18 ± 1 |
| Br/C=C1\C=CN=CC1.C=C | 77 ± 1 | +59 ± 1 |
| Br[C@H]1CC[C@@H]2C=NCC=C12 | 96 ± 1 | +18 ± 1 |
| Br[C@H]1CC[C@H]2C=NCC=C12 | 97 ± 1 | +19 ± 1 |
| BrCc1ccncc1.C=C | 106 ± 1 | +28 ± 1 |
| CCC(Br)C1=C=CN=CC1 | 111 ± 1 | +74 ± 1 |